Lowest calculated barriers found (gas phase, electronic energies; products apart; closed-shell steps only; machine-learned potential, ±0.8 kcal/mol)

C=NCO[C@@]1(C)OC[C@H](C)O1
1. C=NC=O.C[C@@H]1OC[C@H](C)O1; barrier 61.4 kcal/mol, ΔE = +13.2 kcal/mol